Easiest reactions found, calculated (gas phase, electronic energies; reactants and products apart; closed-shell steps only; machine-learned potential)

CC#CPCC

| product | barrier (kcal/mol) | reaction energy (kcal/mol) | kind |
|---|---|---|---|
| CCP1C=C1C | 44 ± 1 | +4 ± 1 |  |
| C=C.CC=C=P | 53 ± 1 | +29 ± 1 | loss of ethylene |
| CC=C=PCC | 64 ± 1 | +1 ± 1 | [1,3] hydrogen shift |
| CCC(C)=C=P | 69 ± 2 | 0 ± 1 | [1,3] shift of a group |
| CC1C#[PH]CC1 | 75 ± 2 | +36 ± 1 |  |
| C.C=PC#CC | 91 ± 2 | +20 ± 1 | loss of methane |


Nc1ccc(CC(=O)C(=O)O)cc1

| product | barrier (kcal/mol) | reaction energy (kcal/mol) | kind |
|---|---|---|---|
| N=C1C=CC(CC(=O)C(=O)O)=CC1 | 82 ± 1 | +28 ± 1 | [1,3] hydrogen shift |
| Nc1ccc2c(c1)OC(=C(O)O)C2 | 96 ± 1 | +22 ± 1 |  |


C/C=C(C)/[O+]=C(\C)C1[BH2-]C1

| product | barrier (kcal/mol) | reaction energy (kcal/mol) | kind |
|---|---|---|---|
| BCCC(C)=O.C=C=CC | 61 ± 1 | +22 ± 1 |  |


C=C(F)ONC(N)O

| product | barrier (kcal/mol) | reaction energy (kcal/mol) | kind |
|---|---|---|---|
| CC(=O)F.N=C(N)O | 25 ± 1 | -64 ± 1 |  |
| C=C(F)O/N=C\N.O | 45 ± 1 | 0 ± 1 | loss of water |
| C=C(F)ONC=O.N | 46 ± 1 | +7 ± 1 | loss of ammonia |
| C[C@]1(F)ON[C@@H](N)O1 | 50 ± 1 | -28 ± 1 |  |
| C=C(F)ONC=N.O | 58 ± 1 | +14 ± 1 | loss of water |


C=C(C)C(O)S.NC1=C2CC2S1

| product | barrier (kcal/mol) | reaction energy (kcal/mol) | kind |
|---|---|---|---|
| C[C@H](CNC1=C2C[C@H]2S1)[C@H](O)S | 62 ± 1 | -15 ± 1 | addition |


CC1=NCC=CC(C)=C1C

| product | barrier (kcal/mol) | reaction energy (kcal/mol) | kind |
|---|---|---|---|
| CC1=CC2CN2C(C)=C1C | 22 ± 1 | +17 ± 1 | ring closure (ring of 3) |


C=C(N)CC(OC)N(C)C

| product | barrier (kcal/mol) | reaction energy (kcal/mol) | kind |
|---|---|---|---|
| C=C(N)/C=C/N(C)C.CO | 56 ± 1 | +15 ± 1 | loss of methanol |
| COC(CC(C)=N)N(C)C | 66 ± 1 | -2 ± 1 | [1,3] hydrogen shift |


C[BH2-]OC1=[NH+]C(=O)C=C1C(F)F

| product | barrier (kcal/mol) | reaction energy (kcal/mol) | kind |
|---|---|---|---|
| CBOC1NC(=O)C=C1C(F)F | 17 ± 1 | -32 ± 1 | [1,3] hydrogen shift |
| C[BH2-]OC1=NC(=[OH+])C=C1C(F)F | 63 ± 1 | +24 ± 1 | [1,3] hydrogen shift |